Isomers, calculated energies in kcal/mol (gas phase, no zero-point energy; best shapes found)

isomer,energy
Cc1ccc2c(c1)CCCC2,0.0
C=CCCc1cccc(C)c1,22.3 ± 0.5
CC1=CC2=CCCCC2C=C1,29.0 ± 0.5

isomer,energy
CS(=O)Cc1cccc(C(=O)O)c1,0.0
[CH2-][S+](O)Cc1cccc(C(=O)O)c1,29.6 ± 0.9
[CH2-][S+]1CC2C=C(C(=O)O)C=CC2O1,53.3 ± 0.9

isomer,energy
O=C(F)O[SiH2]C(F)F,0.0
FC1O[SiH2]C(F)(F)O1,6.3 ± 0.6
O=C(F)OC(F)(F)[SiH3],30.7 ± 0.6

isomer,energy
CCCC/C(C)=N\C,0.0
C=C(CCCC)NC,2.3 ± 0.6
C=C([CH-]CCC)[NH2+]C,62.2 ± 0.6

isomer,energy
CC1=CCSCN1,0.0
C=CC(C)NC=S,6.3 ± 0.5
C=N/C(C)=C\CS,17.9 ± 0.5

isomer,energy
C=CC(=N)N,0.0
C=C=C(N)N,25.5 ± 0.3
C=C=C([NH-])[NH3+],68.6 ± 0.4
NC1=[C-]C[NH2+]1,84.9 ± 0.3

isomer,energy
C[C@H]1C(=O)SC[Si@H]1F,0.0
C/C(F)=C1\O[SiH2]CS1,47.8 ± 0.6
CC1(F)[SiH2]CSC1=O,58.7 ± 0.6
CC(F)(C=O)[SiH2]C=S,88.3 ± 0.6

isomer,energy
C=C(CCO)C(=N)[O-],0.0
N/C([O-])=C1/CCOC1,19.3 ± 0.6
C=C([CH-]CO)C(N)=O,26.6 ± 0.6
[O-]C1=C(CCO)CN1,27.3 ± 0.6

isomer,energy
C/C(=N\CN)N(P)C(C)C,0.0
C=C(CC(C)NP)NCN,2.0 ± 0.7
C[C@H]1C[C@](C)(NCN)N1P,9.8 ± 0.7

isomer,energy
CC1=C[C@H](C)CC[C@]1(N)F,0.0
C/C=C/C(C)CCC(=N)F,16.9 ± 0.7
C[C@@H]1CC[C@@]2(F)N[C@@]2(C)C1,16.9 ± 0.7